Isomers by computed energy, kcal/mol (electronic energies, gas phase; best shapes found; from a machine-learned potential, ±0.6 kcal/mol)

| isomer | energy |
|---|---|
| Nc1nc(O)ncc1C(F)(F)F | 0.0 |
| Nc1nc(=O)[nH]cc1C(F)(F)F | 0.9 |
| Nc1[nH]c(=O)ncc1C(F)(F)F | 8.1 |
| N=c1nc(N)c(C(F)(F)F)co1 | 28.2 |
| N=C=NC(=O)N/C=C/C(F)(F)F | 31.5 |

---

| isomer | energy |
|---|---|
| C#Cn1nc(O)cc1N | 0.0 |
| C#Cn1nc(N)cc1O | 2.5 |
| C=C=[N+]1N=C(N)C=C1[O-] | 4.8 |
| C#Cn1[nH]c(=N)cc1O | 22.9 |
| C#CN/N=C(/N)C=C=O | 25.5 |

---

| isomer | energy |
|---|---|
| NC1=CC(O)C1=O | 0.0 |
| NC(=C=O)CC=O | 3.8 |
| NC(=C=O)/C=C/O | 10.1 |
| [NH2+]=C1C([O-])=CC1O | 19.8 |

---

| isomer | energy |
|---|---|
| CC1CN(C)COC1=O | 0.0 |
| CC(C=O)CN(C)C=O | 3.1 |
| CC1=C(O)OCN(C)C1 | 16.6 |
| CC(=C=O)CN(C)CO | 30.7 |
| CN(CO)CC1CC1=O | 50.2 |
| CC1[CH-][NH+](C)COC1=O | 63.5 |